Isomers, calculated energies in eV (electronic energies, gas phase; best shapes found)

O/C=C1/BC1  0.00
BC=C=CO  0.11 ± 0.02
C#CC1[BH2-][OH+]1  0.40 ± 0.02
BC(O)C#C  0.54 ± 0.02

---

CC1=CC(=O)C1=C=NN  0.00
CC#CC(=O)C=C=NN  0.34 ± 0.03
CC#CC(O)=C=C=NN  1.27 ± 0.03
C=C=C1C(O)=C1/C=N\N  1.89 ± 0.03
C=CC1=C(O)C1=C=NN  2.03 ± 0.03
CC1=C=C(O)C#CN1N  2.25 ± 0.03
CC=C=C([O-])C#CN=[NH2+]  2.75 ± 0.09